Isomers by computed energy, kcal/mol (electronic energies, gas phase; best shapes found; ±0.6 kcal/mol)

[NH2+]=C1OCC1(O)ON=O  0
[NH3+]C(=O)C(=O)C[N+](=O)[O-]  3
NC(=O)C1(O)C[N+](=O)O1  12

---

C/[NH+]=C(/Cl)[BH2-][C@@H](C#N)[C@H]1CO1  0
C/N=C(/Cl)[BH2-]C(C#[NH+])C(C)=O  5
C=[N+]=C([BH2-]Cl)C(=N)CC1CO1  10
C/N=C(/Cl)BC(=N)CC1CO1  17
C/N=C(/Cl)[BH2-][C@@H](C#[NH+])[C@H]1CO1  36

---

CCB(Br)NS  0
CB(CBr)NS  18
C[BH-](CBr)[NH+]=S  71

---

C#CC1(C#N)CNNC1  0
C=C1N2CC1(C#N)CN2  1
C=C=C(C#N)CNN=C  1
C#CC(=C=N)CNN=C  26
C#CC12CNN(C1)C2=N  28

---

C=C/C=C\P(C)C  0
C=C=CCP(C)C  14
C=C1C2CP12(C)C  43

---

C/C=C/C#CC=S  0
C/C=C/C1=CC1=S  3
C/C=C/C1=C2SC12  41